Loss of formaldehyde: 13 computed examples (electronic energies, gas phase; closed-shell steps only)

barrier in kJ/mol
- CN(C)[C@](C)(CO)[C@@](C)(N)O → C=O.C[C@H](N(C)C)[C@@](C)(N)O: 401 ± 3
- C=C(CO)C(=O)C1=CCC1 → C=C=C(O)C1=CCC1.C=O: 221 ± 2
- C/C=C/C(CC)CO → C/C=C/CCC.C=O: 384 ± 1
- CCC(=C=C(C)Br)OC → C=O.CCC#CC(C)Br: 224 ± 3
- O=C(O)CC(=O)OCCO → C=O.COC(=O)CC(=O)O: 421 ± 2
- C=C[C@H](OC)[C@@H](N)F → C/C=C/C(N)F.C=O: 222 ± 2
- C=CC(=O)N(OC)C(=C)C → C=C/C(O)=N\C(=C)C.C=O: 209 ± 3
- COC1C(=O)CCC1=C=S → C=O.OC1=CC(=C=S)CC1: 229 ± 3
- C/N=C(/C)CCO → C=O.CN=C(C)C: 388 ± 2
- CC(C#CC(=N)O)CO → C=O.CC=C=CC(=N)O: 199 ± 3
- NC(/C=C/O)CCO → C=O.CC(N)/C=C/O: 384 ± 2
- CC(C#CC(=N)O)CO → C=O.CCC#CC(=N)O: 395 ± 3
- C/C=C/C(CC)CO → C=O.CC/C=C\CC: 198 ± 1